Computed reactions, easiest found (gas phase, no zero-point energy; reactants and products apart; closed-shell steps only)

From C=NC(C(C)C)N(C)S

| product | barrier (kcal/mol) | reaction energy (kcal/mol) |
|---|---|---|
| C/N=C/C(C)C.CN=S | 37 ± 1 | 26 ± 2 |
| C/N=C/C(C)C.C=NS | 50 ± 1 | 12 ± 1 |

From C=C1C2=C(C)[C@H](CCO2)[Si@H]1C

| product | barrier (kcal/mol) | reaction energy (kcal/mol) |
|---|---|---|
| C=C.C=C1C(=O)C(C)=C[SiH]1C | 14 ± 1 | -43 ± 1 |
| C=C=C1OCC[C@@H]2[Si@H](C)[C@]12C | 34 ± 2 | -10 ± 1 |

From CC[C@H]1CC=CC[C@H]1N

| product | barrier (kcal/mol) | reaction energy (kcal/mol) |
|---|---|---|
| C=CCCC(C=N)CC | 61 ± 1 | 18 ± 1 |
| C=CCCC(N)/C=C\C | 79 ± 1 | 24 ± 1 |
| C/C=C\CC(C=N)CC | 101 ± 1 | 16 ± 1 |
| N[C@@H]1CC[C@@H]2CC[C@H]1C2 | 103 ± 1 | -13 ± 1 |

From C#C/C(O)=C/N.C=C1CNCO1

| product | barrier (kcal/mol) | reaction energy (kcal/mol) |
|---|---|---|
| C#C/C(O)=C/NC1(C)CNCO1 | 47 ± 1 | -22 ± 1 |